Lowest calculated barriers found (gas phase, no zero-point energy; products apart)

From CN/N=C(\S)C(C)=O
1. C/N=N/C(S)C(C)=O; Ea = 190 ± 2 kJ/mol, ΔE +56 ± 2 kJ/mol
2. C=[NH+]N/C(S)=C(\C)[O-]; Ea = 313 ± 2 kJ/mol, ΔE +248 ± 9 kJ/mol  ([1,3] hydrogen shift)
3. C.CC(=O)C(=S)N=N; Ea = 321 ± 2 kJ/mol, ΔE +131 ± 2 kJ/mol  (loss of methane)
4. C/N=N/C(S)=C(\C)O; Ea = 348 ± 2 kJ/mol, ΔE +49 ± 2 kJ/mol  ([1,5] hydrogen shift)